Calculated reaction path (gas phase, electronic energies; from a machine-learned potential, ±0.5 kcal/mol)

C=C1CCC1CCC → C=C=C.C=CCCC (retro-[2+2] cycloaddition)

Reactant (Å):
C 0.73 -1.93 1.94
C 1.17 -1.27 0.87
C 2.52 -0.72 0.47
C 1.75 0.32 -0.39
C 0.48 -0.56 -0.27
C -0.86 0.11 -0.01
C -1.33 0.95 -1.18
C -2.68 1.61 -0.91
H 1.41 -2.27 2.71
H -0.33 -2.14 2.07
H 3.17 -0.34 1.26
H 3.08 -1.42 -0.15
H 2.13 0.52 -1.39
H 1.62 1.26 0.14
H 0.40 -1.23 -1.14
H -0.77 0.73 0.88
H -1.61 -0.66 0.22
H -1.40 0.33 -2.07
H -0.58 1.72 -1.40
H -2.62 2.24 -0.02
H -3.45 0.87 -0.74
H -2.99 2.24 -1.74

Transition state (Å), 67.2 kcal/mol above it:
C 0.65 -1.56 1.89
C 1.45 -1.26 0.83
C 2.73 -1.54 0.51
C 1.62 0.80 -0.71
C 0.68 -0.21 -0.51
C -0.69 0.22 -0.02
C -1.47 0.98 -1.09
C -2.87 1.34 -0.62
H 0.97 -1.33 2.90
H -0.38 -1.87 1.76
H 3.26 -2.32 1.04
H 3.22 -1.06 -0.32
H 2.47 0.68 -1.37
H 1.57 1.72 -0.14
H 0.63 -0.97 -1.29
H -0.57 0.85 0.86
H -1.27 -0.65 0.29
H -1.54 0.36 -1.99
H -0.93 1.88 -1.37
H -2.83 1.97 0.27
H -3.45 0.44 -0.37
H -3.43 1.88 -1.39

Product (Å), at 30.9 kcal/mol:
C 0.32 -1.87 2.45
C 1.38 -2.07 1.72
C 2.45 -2.26 0.99
C 1.98 1.07 -0.85
C 0.85 0.43 -1.14
C -0.45 0.64 -0.44
C -1.54 1.16 -1.38
C -2.87 1.35 -0.66
H 0.35 -1.27 3.35
H -0.63 -2.32 2.18
H 3.11 -3.09 1.19
H 2.69 -1.58 0.18
H 2.89 0.89 -1.41
H 2.03 1.79 -0.04
H 0.85 -0.29 -1.96
H -0.31 1.33 0.39
H -0.79 -0.31 -0.00
H -1.66 0.47 -2.21
H -1.20 2.11 -1.81
H -2.77 2.07 0.15
H -3.21 0.41 -0.24
H -3.64 1.71 -1.34

Changing bonds at start, saddle and product (Å; atoms numbered as listed): C2–C5 1.52, 1.87, 3.83; C3–C4 1.55, 2.86, 3.83


C[C@@H]1CNC[C@H](Cl)C1 → CC1C=CCNC1.Cl (loss of hydrogen chloride)

Reactant (Å):
C 1.48 -0.08 1.35
C 0.28 -0.79 0.74
C 0.50 -1.12 -0.74
N 0.39 0.02 -1.63
C -0.91 0.66 -1.51
C -1.27 1.09 -0.09
Cl -0.31 2.56 0.34
C -1.05 -0.04 0.90
H 1.74 0.83 0.81
H 1.29 0.20 2.39
H 2.35 -0.74 1.33
H 0.16 -1.74 1.28
H 1.49 -1.57 -0.87
H -0.24 -1.86 -1.06
H 1.12 0.70 -1.43
H -0.96 1.52 -2.18
H -1.67 -0.06 -1.83
H -2.30 1.43 -0.05
H -1.87 -0.74 0.72
H -1.17 0.33 1.92

Transition state (Å), 54.1 kcal/mol above it:
C 1.36 -0.45 1.53
C 0.18 -0.93 0.68
C 0.57 -1.08 -0.80
N 0.48 0.15 -1.58
C -0.88 0.65 -1.60
C -1.53 0.72 -0.27
Cl -0.34 2.96 0.39
C -1.01 0.02 0.83
H 1.72 0.52 1.16
H 1.07 -0.31 2.57
H 2.17 -1.17 1.49
H -0.14 -1.90 1.05
H 1.58 -1.46 -0.87
H -0.09 -1.80 -1.28
H 1.06 0.88 -1.18
H -0.94 1.60 -2.11
H -1.51 -0.07 -2.16
H -2.46 1.26 -0.17
H -1.68 -0.14 1.67
H -0.59 1.13 1.03

Product (Å), at 14.3 kcal/mol:
C 1.26 -0.42 1.51
C 0.13 -1.02 0.68
C 0.53 -1.19 -0.80
N 0.45 0.04 -1.57
C -0.91 0.57 -1.59
C -1.62 0.50 -0.26
Cl 0.28 3.26 0.71
C -1.13 -0.20 0.77
H 1.59 0.54 1.09
H 0.94 -0.23 2.53
H 2.12 -1.09 1.54
H -0.09 -2.02 1.08
H 1.54 -1.58 -0.87
H -0.14 -1.91 -1.27
H 1.07 0.74 -1.17
H -0.87 1.60 -1.93
H -1.49 0.02 -2.33
H -2.55 1.03 -0.16
H -1.66 -0.21 1.72
H -0.39 2.17 0.71

Bond lengths, start to saddle to product (Å; atoms in order): C6–Cl7 1.81, 2.62, 3.49; C8–H20 1.09, 1.21, 2.48; Cl7–H20 2.86, 1.95, 1.29